Ring closure (ring of 7): 4 computed examples (gas phase, electronic energies; machine-learned potential)

(barrier, reaction energy; kcal/mol)
C#CCC(=C)CC[O-]>>C=C1C[C-]=COCC1  16.6 ± 0.3  4.9 ± 0.3
C=C(CC[O-])c1ccco1>>C=C1CCOC2C=C[C-]1O2  29.9 ± 0.4  21.1 ± 0.5
C=C(CC[O-])c1ccncc1>>C=C1CCOC2C=C1C=C[N-]2  35.8 ± 0.8  34.9 ± 0.8
C#COC#C/C(CC)=C(\N)S>>CCC1=C=C=[O+][C-]=CC1(N)S  52.0 ± 0.8  40.2 ± 0.8